Calculated start, saddle point and product (gas phase, no zero-point energy; machine-learned potential, ±1.3 kcal/mol)

COCCC1N=N1 → CO[C@@H]1C[C@H]2NN21

Start (Å)
C -0.069 2.463 -0.526
O -0.764 1.241 -0.436
C 0.087 0.193 -0.037
C -0.747 -1.067 0.050
C 0.042 -2.269 0.471
N 1.488 -2.342 0.186
N 1.205 -2.114 1.364
H 0.741 2.402 -1.260
H -0.781 3.219 -0.842
H 0.355 2.748 0.440
H 0.544 0.422 0.934
H 0.903 0.069 -0.760
H -1.561 -0.900 0.758
H -1.203 -1.256 -0.923
H -0.463 -3.221 0.534

Saddle point (Å), 55 kcal/mol above the start
C -0.007 2.523 -0.258
O -0.815 1.350 -0.267
C -0.133 0.212 -0.118
C -0.950 -1.026 -0.109
C -0.037 -2.095 0.411
N 1.355 -2.039 0.072
N 0.948 -1.553 1.324
H 0.715 2.489 -1.074
H -0.677 3.365 -0.391
H 0.515 2.609 0.695
H 0.900 0.275 0.181
H 1.570 -1.283 -0.597
H -1.786 -0.914 0.591
H -1.388 -1.243 -1.091
H -0.432 -3.088 0.583

Product (Å), +13 kcal/mol from the start
C 0.142 2.189 0.710
O -0.722 1.194 0.176
C -0.022 0.133 -0.357
C -0.959 -1.015 -0.746
C -0.183 -1.850 0.252
N 1.224 -1.856 -0.012
N 0.637 -0.706 0.727
H 0.774 2.608 -0.077
H -0.494 2.968 1.116
H 0.769 1.772 1.497
H 0.723 0.472 -1.088
H 1.402 -1.577 -0.977
H -1.965 -0.774 -0.414
H -0.975 -1.367 -1.775
H -0.574 -2.604 0.919

Bond lengths, start to saddle to product (Å; atoms in order): C3–H12 1.10, 2.32, 2.31; C3–N7 2.92, 2.52, 1.52; N6–H12 2.65, 1.03, 1.02